Isomers by computed energy, kJ/mol (gas phase, no zero-point energy; best shapes found; ±2 kJ/mol)

NSC1=CN(N)CC(O)=C1  0
NSC1=CC(O)=CN(N)C1  13
C=C(O)/C=C(\C=N\N)SN  19
CN(N)/C=C(\C=C=O)SN  70

C=C1C[C@H](O)CC[C@@H]1C  0
C=C1CC[C@H](O)C[C@@H]1C  4
C=C(CC)C(C)CC=O  57
C=C(CCC=O)C(C)C  58

CC/C(S)=C/C(=O)F  0
CC[C@H]1S[C@@H]1C(=O)F  16
CC/C=C(\S)C(=O)F  17
CC/C=C/SC(=O)F  30
C/C=C\C(S)C(=O)F  44
CC/C=[S+]\C=C(\[O-])F  143
CCC1S/C1=C(/O)F  157

CN/C(N)=N/CS  0
CN(CS)C(=N)N  2
CN(C[S-])C(N)=[NH2+]  43
C[NH+](C[S-])C(=N)N  93